Lowest calculated barriers found (electronic energies, gas phase; products apart; closed-shell steps only; from a machine-learned potential)

reaction, barrier, reaction energy (kJ/mol)
C[C@H]1CC=C[Si@H](O)N(N)C1 -> C=CCC(C)CN(N)[SiH]=O | 239 ± 3 | 116 ± 3
C[C@H]1CC=C[Si@H](O)N(N)C1 -> C[C@H]1CC=CN([Si@@H](N)O)C1 | 250 ± 3 | -221 ± 3
C[C@H]1CC=C[Si@H](O)N(N)C1 -> CC1CC=C[Si-](O)N([NH3+])C1 | 255 ± 3 | 207 ± 3
C[C@H]1CC=C[Si@H](O)N(N)C1 -> C[C@H]1CC[C@@H]2O[Si@@H]2N(N)C1 | 309 ± 3 | 128 ± 3
C[C@H]1CC=C[Si@H](O)N(N)C1 -> C#CCC(C)CN(N)[SiH2]O | 381 ± 3 | 153 ± 3
C[C@H]1CC=C[Si@H](O)N(N)C1 -> CC(C)C/C=C\[SiH](O)N=N | 394 ± 3 | 73 ± 3
CNB(C)CCCN -> C=CCN.CBNC | 252 ± 3 | 127 ± 2
CNB(C)CCCN -> C=CCB(C)NC.N | 312 ± 2 | 50 ± 2
CNB(C)CCCN -> C=N.CCB(C)NC | 354 ± 9 | 91 ± 2
CNB(C)CCCN -> C=CN.CNB(C)C | 455 ± 3 | 67 ± 2
C=C=C(N)C(CC)CC -> C=CC(=N)C(CC)CC | 218 ± 3 | -70 ± 3
C=C=C(N)C(CC)CC -> C/C=C/CC.CC#CN | 248 ± 3 | 108 ± 3
C=C=C(N)C(CC)CC -> CC[C@H]1C(N)=CC[C@H]1C | 425 ± 3 | -128 ± 3
C=C=C(N)C(CC)CC -> C=C=C=N.CCCCC | 472 ± 3 | 130 ± 3
FC12CN1SOO2 -> O=S=NCC(=O)F | 8 ± 2 | -432 ± 2
CC#CC(NCO)C(=O)CN -> C=O.CC#CC(N)C(=O)CN | 198 ± 3 | 72 ± 3
CC#CC(NCO)C(=O)CN -> C=NC(C#CC)C(=O)CN.O | 254 ± 3 | 54 ± 3
CC#CC(NCO)C(=O)CN -> C/C=C1\C(C(=O)CN)N1CO | 388 ± 9 | 34 ± 3
C/C(Cl)=C(/C)C=N -> C=C(Cl)/C(C)=C\N | 133 ± 2 | 14 ± 2
C/C(Cl)=C(/C)C=N -> CC1=CNC1(C)Cl | 191 ± 2 | 68 ± 2
C/C(Cl)=C(/C)C=N -> C=C=C(C)C=N.Cl | 298 ± 2 | 126 ± 2
C/C(Cl)=C(/C)C=N -> C[C@]1(C=N)C[C@@H]1Cl | 308 ± 9 | 47 ± 2
C/C(Cl)=C(/C)C=N -> C#N.C/C=C(/C)Cl | 439 ± 9 | 48 ± 2